Easiest reactions found, calculated (gas phase, no zero-point energy; products apart; closed-shell steps only; machine-learned potential)

COCOS(=O)(=O)c1ccccc1
  C=O.COS(=O)(=O)c1ccccc1   barrier 76 ± 1 kcal/mol   reaction energy 14 ± 1 kcal/mol  (loss of formaldehyde)
  C.O=COS(=O)(=O)c1ccccc1   barrier 88 ± 2 kcal/mol   reaction energy -8 ± 1 kcal/mol  (loss of methane)
  CO[C@H]1OS(=O)(=O)C2=CCC=C[C@@H]21   barrier 96 ± 1 kcal/mol   reaction energy 16 ± 1 kcal/mol
  O=S1(O)=C2C=CC=CC2COCO1   barrier 98 ± 1 kcal/mol   reaction energy 58 ± 1 kcal/mol

N#CCOS(=O)(=O)c1ccccc1
  N#CC1OS(=O)(O)=C2C=CC=CC21   barrier 82 ± 1 kcal/mol   reaction energy 62 ± 1 kcal/mol
  O=S1(=O)OC=C=N[C@H]2C=CC=C[C@@H]21   barrier 83 ± 1 kcal/mol   reaction energy 63 ± 1 kcal/mol

CC#CCOS(=O)(=O)c1ccccc1
  CC1=C2COS(=O)(=C3C=CC=CC13)O2   barrier 79 ± 1 kcal/mol   reaction energy 64 ± 1 kcal/mol

CC(=O)OCOS(=O)(=O)c1ccccc1
  C=C(O)OCOS(=O)(=O)c1ccccc1   barrier 76 ± 1 kcal/mol   reaction energy 28 ± 1 kcal/mol  ([1,3] hydrogen shift)
  CC(=O)OCOC1C=CC(=S(=O)=O)C=C1   barrier 99 ± 1 kcal/mol   reaction energy 52 ± 1 kcal/mol  ([1,5] shift of a group)

O=S(=O)(OCO)c1ccccc1
  C=O.O=S(=O)(O)c1ccccc1   barrier 21 ± 1 kcal/mol   reaction energy 17 ± 1 kcal/mol  (loss of formaldehyde)

COS(=O)(=O)c1cccc(CC(=O)O)c1
  C=O.O=C(O)CC1=CC(=S(=O)=O)CC=C1   barrier 73 ± 1 kcal/mol   reaction energy 66 ± 1 kcal/mol  (loss of formaldehyde)

CCCOS(=O)(=O)c1ccccc1
  C=CC.O=S(=O)(O)c1ccccc1   barrier 47 ± 1 kcal/mol   reaction energy 17 ± 1 kcal/mol  (loss of propene)

O=S(=O)(OC[SiH3])c1ccccc1
  O=[SH]1(c2ccccc2)OC[SiH2]O1   barrier 64 ± 1 kcal/mol   reaction energy 28 ± 1 kcal/mol
  O=S1(O[SiH3])=C2C=CC=CC2CO1   barrier 71 ± 1 kcal/mol   reaction energy 37 ± 1 kcal/mol

COS(=O)(=O)c1cccc(P(C)C)c1
  C=O.C[P+](C)=C1C=CCC(S(=O)[O-])=C1   barrier 73 ± 1 kcal/mol   reaction energy 66 ± 1 kcal/mol  (loss of formaldehyde)
  CP(C)C1=CC2=S(=O)(O)OCC2C=C1   barrier 97 ± 1 kcal/mol   reaction energy 60 ± 1 kcal/mol

COS(=O)(=O)c1cccc(CCl)c1
  C=O.O=S(=O)=C1C=C(CCl)C=CC1   barrier 72 ± 1 kcal/mol   reaction energy 65 ± 1 kcal/mol  (loss of formaldehyde)
  O=S1(O)=C2C=C(CCl)C=CC2CO1   barrier 104 ± 1 kcal/mol   reaction energy 59 ± 1 kcal/mol

O=[N+]([O-])COS(=O)(=O)c1ccccc1
  O=NOCOS(=O)(=O)c1ccccc1   barrier 58 ± 1 kcal/mol   reaction energy -4 ± 1 kcal/mol  ([1,2] shift of a group)
  C=O.O=NOS(=O)(=O)c1ccccc1   barrier 62 ± 1 kcal/mol   reaction energy 17 ± 1 kcal/mol  (loss of formaldehyde)
  O=S(=O)(O/C=[N+](\[O-])O)c1ccccc1   barrier 65 ± 1 kcal/mol   reaction energy 16 ± 1 kcal/mol  ([1,3] hydrogen shift)
  O=[N+]1COS(=O)([O-])=C2C=CC=CC2O1   barrier 66 ± 2 kcal/mol   reaction energy 63 ± 2 kcal/mol  (ring closure (ring of 7))
  C=O.O=NOC1C=CC=CC1=S(=O)=O   barrier 72 ± 1 kcal/mol   reaction energy 66 ± 1 kcal/mol  (loss of formaldehyde)
  C=O.O=NOc1ccccc1.O=S=O   barrier 82 ± 1 kcal/mol   reaction energy 20 ± 1 kcal/mol

COS(=O)(=O)c1cccc(N)c1
  NC1=CC2=S(=O)(O)OCC2C=C1   barrier 100 ± 1 kcal/mol   reaction energy 65 ± 1 kcal/mol